Computed barriers for different R in [R]CNC(=O)CN (electronic energies, gas phase; closed-shell steps only; lowest routes found; machine-learned potential, ±3 kJ/mol)

R = formyl: NCC(=O)NCC=O → O=CCNC1(O)CN1

| R | barrier (kJ/mol) | reaction energy (kJ/mol) |
|---|---|---|
| dimethylphosphino | 267 | 162 |
| formyl | 269 | 161 |
| cyclopropyl | 269 | 162 |
| methyl | 270 | 160 |
| acetamido | 270 | 164 |
| carboxy | 271 | 167 |
| methoxy | 273 | 166 |
| ethynyl | 273 | 158 |
| chloromethyl | 273 | 163 |
| difluoromethyl | 282 | 166 |
| chloro | 282 | 155 |
| cyanomethyl | 284 | 165 |
| dihydroxyboryl | 284 | 162 |
| fluoromethyl | 292 | 161 |
| methylsulfonyl | 295 | 160 |